Calculated reactions (gas phase, no zero-point energy; relative to separate molecules; machine-learned potential, ±0.7 kcal/mol)

Reactions of CP(C)c1ccccn1.S
→ CP(C)C1=CC=CC(S)N1: activation energy 26.1 kcal/mol
→ CP(C)C1=NC(S)C=CC1: activation energy 47.0 kcal/mol
→ CP(C)[C@H]1C=C[C@H](S)C=N1: activation energy 50.2 kcal/mol
→ CP(C)C1=CC(S)CC=N1: activation energy 57.8 kcal/mol
→ CP(C)C1=CCC(S)C=N1: activation energy 62.4 kcal/mol

* * *

Reactions of CCc1ccccn1.S
→ CCC1=CC=CC(S)N1: activation energy 26.7 kcal/mol
→ CCC1=NCC=CC1S: activation energy 50.3 kcal/mol
→ CCC1=CC(S)CC=N1: activation energy 56.9 kcal/mol
→ CC[C@H]1N=CC=C[C@@H]1S: activation energy 62.4 kcal/mol
→ CCC1=CC=CCN1S: activation energy 98.9 kcal/mol

* * *

Reactions of O=C(O)c1ccccn1.S
→ OC(O)=C1N=CC=CC1S: activation energy 42.1 kcal/mol
→ OC(O)(S)c1ccccn1: activation energy 42.8 kcal/mol
→ O=C(O)C1=NCC=CC1S: activation energy 54.0 kcal/mol
→ O=C(O)[C@H]1N=CC=C[C@@H]1S: activation energy 68.1 kcal/mol
→ O=C(O)C1=CCC(S)C=N1: activation energy 68.2 kcal/mol

* * *

Reactions of BO.N#CCc1ccccn1
→ N#CC[C@H]1C=C[C@H](BO)C=N1: activation energy 38.5 kcal/mol
→ N#CCC1(BO)C=CCC=N1: activation energy 43.6 kcal/mol
→ BOC1C=NC(CC#N)=CC1: activation energy 71.7 kcal/mol

* * *

Reactions of BO.NCc1ccccn1
→ NC[C@H]1N=CC=C[C@@H]1BO: activation energy 33.5 kcal/mol
→ NCC1=CCC=CN1BO: activation energy 40.4 kcal/mol
→ NCC1(BO)C=CCC=N1: activation energy 47.2 kcal/mol

* * *

Reactions of BO.c1ccncc1
→ OBC1C=NC=CC1: activation energy 35.7 kcal/mol
→ OBC1C=CCN=C1: activation energy 38.8 kcal/mol
→ OBC1C=CCC=N1: activation energy 41.4 kcal/mol
→ OBC1C=CNC=C1: activation energy 60.4 kcal/mol
→ BOC1CC=CC=N1: activation energy 64.0 kcal/mol
→ BOC1C=CN=CC1: activation energy 65.2 kcal/mol

* * *

Reactions of BO.COCc1ccccn1
→ COC[C@H]1C=C[C@H](BO)C=N1: activation energy 38.2 kcal/mol
→ COCC1=NCC=CC1BO: activation energy 38.3 kcal/mol
→ COCC1=CC(BO)CC=N1: activation energy 41.2 kcal/mol
→ COCC1=NC(BO)C=CC1: activation energy 41.7 kcal/mol
→ COCC1(BO)CC=CC=N1: activation energy 42.0 kcal/mol
→ COCC1=CCC=CN1BO: activation energy 43.1 kcal/mol
→ COCC1(BO)C=CCC=N1: activation energy 44.9 kcal/mol

* * *

Reactions of BO.c1ccc(C2CO2)nc1
→ OBOCCc1ccccn1: activation energy 33.6 kcal/mol
→ CC(OBO)c1ccccn1: activation energy 38.7 kcal/mol
→ OBN1C=CCC=C1C1CO1: activation energy 41.4 kcal/mol

* * *

Reactions of BO.CCc1ccccn1
→ CC[C@H]1C=C[C@H](BO)C=N1: activation energy 37.1 kcal/mol
→ CCC1=NCC=CC1BO: activation energy 38.5 kcal/mol
→ CCC1=NC(BO)C=CC1: activation energy 40.5 kcal/mol
→ CCC1=CCC=CN1BO: activation energy 43.2 kcal/mol
→ CCC1=CC(BO)C=CN1: activation energy 60.0 kcal/mol
→ BO[C@H]1C=CC=N[C@@H]1CC: activation energy 70.7 kcal/mol
→ BOC1C=NC(CC)=CC1: activation energy 71.2 kcal/mol

* * *

Reactions of BO.Brc1ccccn1
→ OBC1C=CCN=C1Br: activation energy 37.8 kcal/mol
→ OB[C@H]1C=C[C@H](Br)N=C1: activation energy 39.8 kcal/mol
→ OBC1C=CCC(Br)=N1: activation energy 41.0 kcal/mol
→ OBC1(Br)C=CCC=N1: activation energy 43.0 kcal/mol
→ OBN1C=CCC=C1Br: activation energy 44.0 kcal/mol
→ OBC1C=CNC(Br)=C1: activation energy 61.2 kcal/mol
→ BOC1(Br)C=CCC=N1: activation energy 67.3 kcal/mol
→ BOC1(Br)CC=CC=N1: activation energy 68.0 kcal/mol

* * *

Reactions of BO.FC(F)(F)Oc1ccccn1
→ OBC1C=CCN=C1OC(F)(F)F: activation energy 37.2 kcal/mol
→ OB[C@H]1C=C[C@H](OC(F)(F)F)N=C1: activation energy 38.9 kcal/mol
→ OBC1C=CCC(OC(F)(F)F)=N1: activation energy 41.8 kcal/mol
→ OBN1C=CCC=C1OC(F)(F)F: activation energy 45.8 kcal/mol
→ OBC1(OC(F)(F)F)CC=CC=N1: activation energy 49.0 kcal/mol
→ OBC1(OC(F)(F)F)C=CCC=N1: activation energy 49.4 kcal/mol
→ BOC1(OC(F)(F)F)C=CCC=N1: activation energy 64.4 kcal/mol

* * *

Reactions of BO.C[Si](C)(C)c1ccccn1
→ C[Si](C)(C)C1(BO)C=CCC=N1: activation energy 41.1 kcal/mol